Calculated reactions, lowest barriers found (gas phase, no zero-point energy; reactants and products apart; closed-shell steps only; from a machine-learned potential)

From COC(=O)/C=C/Br.c1ccoc1
* COC(=O)[C@H]1[C@H](Br)[C@@H]2C=C[C@H]1O2, barrier 0.86 ± 0.04 eV, energy change -0.59 ± 0.04 eV  ([4+2] cycloaddition)
* COC(=O)/C=C(/Br)C1C=CCO1, barrier 2.26 ± 0.04 eV, energy change -0.22 ± 0.04 eV  (addition)
* O=C(/C=C/Br)OCC1C=CCO1, barrier 2.78 ± 0.04 eV, energy change -0.23 ± 0.04 eV  (addition)
* COC(=C=CBr)OC1C=COC1, barrier 2.95 ± 0.04 eV, energy change +1.93 ± 0.04 eV  (addition)

From O=C(F)C1(S)CCCO1
* O=C(F)C(=S)CCCO, barrier 1.58 ± 0.03 eV, energy change +0.41 ± 0.03 eV
* O=C(S)C1(F)CCCO1, barrier 2.21 ± 0.03 eV, energy change -0.04 ± 0.03 eV
* CCCOC(=S)C(=O)F, barrier 3.43 ± 0.03 eV, energy change +0.28 ± 0.03 eV
* C=CCO/C(S)=C(\O)F, barrier 3.51 ± 0.03 eV, energy change +1.79 ± 0.03 eV
* C=CCC(O)(S)C(=O)F, barrier 3.63 ± 0.03 eV, energy change +0.35 ± 0.03 eV
* O=C(F)[C@H]1OCC[C@H]1S, barrier 3.90 ± 0.03 eV, energy change +0.08 ± 0.03 eV

From COC(=O)/C=C/OC(F)(F)F.F
* COC(O)(F)/C=C/OC(F)(F)F, barrier 1.43 ± 0.04 eV, energy change +0.23 ± 0.04 eV  (addition)
* COC(=O)C(F)COC(F)(F)F, barrier 2.64 ± 0.04 eV, energy change -0.31 ± 0.04 eV  (addition)
* COC(=O)/C=C/O.FC(F)(F)F, barrier 3.69 ± 0.04 eV, energy change -0.08 ± 0.04 eV

From CC(C)C(F)C=O
* C=CC.O/C=C/F, barrier 2.73 ± 0.02 eV, energy change +1.70 ± 0.02 eV  (loss of propene)
* CC(C)=CC=O.F, barrier 2.74 ± 0.02 eV, energy change +0.31 ± 0.02 eV  (loss of hydrogen fluoride)
* CC(C)[C@H]1O[C@@H]1F, barrier 3.03 ± 0.02 eV, energy change +0.66 ± 0.02 eV
* C=O.CC(C)=CF, barrier 3.11 ± 0.02 eV, energy change +1.23 ± 0.02 eV  (loss of formaldehyde)
* CC(C)/C(F)=C\O, barrier 3.23 ± 0.02 eV, energy change +0.43 ± 0.02 eV  ([1,3] hydrogen shift)
* CC(C)C=C=O.F, barrier 3.39 ± 0.02 eV, energy change +0.49 ± 0.02 eV  (loss of hydrogen fluoride)
* C[C@H]1C[C@@H](O)[C@@H]1F, barrier 3.84 ± 0.02 eV, energy change +0.41 ± 0.02 eV

From CC#CC1=NCBC1N
* B/C=N\C(C#CC)=C\N, barrier 1.23 ± 0.03 eV, energy change +0.28 ± 0.03 eV
* C=NC1(C#CC)[BH-]2[NH2+]C21, barrier 1.92 ± 0.03 eV, energy change +0.91 ± 0.03 eV
* CC=C=C=NCBC=N, barrier 2.37 ± 0.03 eV, energy change +1.06 ± 0.03 eV
* CC1=CC2=NCBC2N1, barrier 3.34 ± 0.09 eV, energy change -1.24 ± 0.03 eV

From B1C2=C1SC2
* C=C=[BH-]C#[S+], barrier 1.24 ± 0.09 eV, energy change -0.55 ± 0.02 eV
* B1C#CSC1, barrier 1.84 ± 0.02 eV, energy change +0.31 ± 0.02 eV
* [BH-]1=C2[S+]=CC12, barrier 2.06 ± 0.02 eV, energy change +0.56 ± 0.02 eV  ([1,2] hydrogen shift)
* B1C#CCS1, barrier 2.48 ± 0.02 eV, energy change -0.49 ± 0.02 eV

From C/C(CN)=C(/N)CC(=S)CF
* C=C(CN)[C@]1(N)C[C@@H](CF)S1, barrier 1.81 ± 0.03 eV, energy change +0.04 ± 0.03 eV
* C/C(CN)=C1\C[C-](CF)[SH+]N1, barrier 2.51 ± 0.03 eV, energy change +2.26 ± 0.04 eV
* C[C@]1(CN)SC(CF)=C[C@H]1N, barrier 2.65 ± 0.03 eV, energy change -0.49 ± 0.03 eV

From C=C/C=C\C(=O)OC.[SiH4]
* C/C=C\C([SiH3])C(=O)OC, barrier 1.63 ± 0.03 eV, energy change -1.22 ± 0.03 eV  (addition)
* COC(=O)C/C=C\C[SiH3], barrier 1.66 ± 0.03 eV, energy change -1.17 ± 0.03 eV  (addition)
* C=CC/C=C(\OC)O[SiH3], barrier 2.81 ± 0.03 eV, energy change -0.84 ± 0.03 eV  (addition)

From CC/C=C/C(C)=C1CC1
* C=C1CC(CC)C=C1C, barrier 1.85 ± 0.09 eV, energy change -1.52 ± 0.02 eV  ([1,5] shift of a group)
* CCC1C=C(C)C12CC2, barrier 1.89 ± 0.02 eV, energy change +0.04 ± 0.02 eV  (ring closure (ring of 4))
* CC1=CCCCC12CC2, barrier 3.45 ± 0.09 eV, energy change -1.20 ± 0.02 eV
* CCC/C=C(\C)C1=CC1, barrier 3.65 ± 0.02 eV, energy change +0.65 ± 0.02 eV  ([1,5] hydrogen shift)

From NO[C@]1(S)OC[C@H](O)O1
* NO.O=CCOC(=O)S, barrier 1.53 ± 0.03 eV, energy change +0.41 ± 0.03 eV
* NO.OC1COC(=S)O1, barrier 1.77 ± 0.03 eV, energy change +0.45 ± 0.03 eV
* NOC(=S)OC(O)CO, barrier 1.90 ± 0.03 eV, energy change +0.28 ± 0.03 eV
* NOC(=S)OCC(O)O, barrier 1.98 ± 0.03 eV, energy change +0.05 ± 0.03 eV
* NOC(O)(S)OCC=O, barrier 2.50 ± 0.03 eV, energy change +0.56 ± 0.03 eV
* NS.O=C1OCC(O)O1, barrier 2.62 ± 0.09 eV, energy change -1.40 ± 0.03 eV

From B.COC(=O)/C=C/OC(C)=O
* BC(COC(C)=O)C(=O)OC, barrier -0.20 ± 0.03 eV, energy change -1.43 ± 0.03 eV  (addition)

From C=C=C(NN)C1CO1
* C=C/C(=N/N)C1CO1, barrier 2.15 ± 0.03 eV, energy change -0.88 ± 0.02 eV  ([1,3] hydrogen shift)
* C=C/C(=C\C=O)NN, barrier 2.26 ± 0.09 eV, energy change -1.82 ± 0.02 eV
* C=C1OCC=C1NN, barrier 2.44 ± 0.09 eV, energy change -1.83 ± 0.02 eV  ([1,3] shift of a group)
* C#CC(=N)C1CO1.N, barrier 2.72 ± 0.02 eV, energy change -0.24 ± 0.02 eV  (loss of ammonia)
* C=C=C(NN)C(C)=O, barrier 2.85 ± 0.09 eV, energy change -1.33 ± 0.02 eV
* C#C/C(=C/OC)NN, barrier 3.52 ± 0.02 eV, energy change -0.07 ± 0.02 eV